Calculated start, saddle point and product (gas phase, no zero-point energy; from a machine-learned potential, ±0.6 kcal/mol)

C=NC(C)(C)N → C=N.CC(C)=N

Reactant (Å):
C 1.11 -0.80 1.64
N 0.88 0.28 1.03
C -0.12 0.34 -0.04
C -1.04 -0.87 -0.15
C 0.66 0.54 -1.33
N -0.95 1.49 0.31
H 1.87 -0.81 2.41
H 0.59 -1.74 1.44
H -0.50 -1.77 -0.46
H -1.80 -0.67 -0.91
H -1.55 -1.06 0.79
H 1.31 1.40 -1.24
H -0.03 0.70 -2.16
H 1.28 -0.34 -1.56
H -1.53 1.75 -0.48
H -0.34 2.27 0.52

Transition state (Å), 56.5 kcal/mol above it:
C 0.96 -0.53 1.81
N 0.81 0.36 0.88
C -0.24 0.30 -0.24
C -1.04 -0.98 -0.20
C 0.48 0.49 -1.56
N -0.96 1.44 0.26
H 1.40 -0.24 2.75
H 0.63 -1.55 1.65
H -0.42 -1.86 -0.35
H -1.79 -0.95 -0.99
H -1.57 -1.06 0.75
H 1.14 1.36 -1.50
H -0.26 0.67 -2.34
H 1.08 -0.38 -1.83
H -0.78 2.22 -0.36
H 0.40 1.42 1.08

Product (Å), at 11.2 kcal/mol:
C 1.41 -0.76 2.17
N 1.81 -0.20 1.10
C -0.92 0.54 -0.63
C -1.30 -0.89 -0.40
C 0.05 0.78 -1.75
N -1.42 1.45 0.11
H 1.42 -0.29 3.15
H 1.04 -1.78 2.11
H -0.41 -1.49 -0.25
H -1.81 -1.29 -1.28
H -1.96 -0.97 0.46
H 0.22 1.85 -1.91
H -0.32 0.34 -2.68
H 1.00 0.30 -1.51
H -1.08 2.36 -0.18
H 2.12 0.75 1.30

Bond lengths, start to saddle to product (Å; atoms in order): N2–C3 1.47, 1.54, 3.31; N6–H16 1.01, 1.59, 3.81; N2–H16 2.39, 1.15, 1.02


C[C@](O)(F)[C@H](CO)C1(O)CC1 → CC(=O)C(CO)C1(O)CC1.F (loss of hydrogen fluoride)

Reactant (Å):
C -0.78 -1.85 0.99
C 0.55 -1.17 0.76
O 1.55 -2.06 0.40
F 0.92 -0.62 2.00
C 0.56 -0.07 -0.30
C 1.78 0.84 -0.14
O 1.66 1.77 0.93
C -0.71 0.74 -0.37
O -1.12 1.34 0.82
C -1.84 0.30 -1.24
C -1.00 1.49 -1.64
H -1.13 -2.29 0.06
H -0.65 -2.64 1.74
H -1.50 -1.13 1.35
H 1.55 -2.79 1.03
H 0.68 -0.59 -1.25
H 1.88 1.45 -1.04
H 2.69 0.24 -0.03
H 1.71 1.26 1.74
H -0.37 1.89 1.10
H -2.83 0.50 -0.86
H -1.73 -0.62 -1.80
H -1.44 2.47 -1.53
H -0.32 1.37 -2.48

Transition state (Å), 36.3 kcal/mol above it:
C -0.78 -1.71 1.12
C 0.47 -1.29 0.46
O 1.48 -2.10 0.40
F 1.40 -0.87 2.28
C 0.53 -0.10 -0.43
C 1.74 0.80 -0.05
O 1.54 1.48 1.16
C -0.75 0.71 -0.53
O -1.16 1.31 0.66
C -1.86 0.26 -1.41
C -1.01 1.45 -1.80
H -1.41 -2.11 0.32
H -0.58 -2.49 1.85
H -1.30 -0.86 1.56
H 1.73 -1.94 1.42
H 0.77 -0.52 -1.42
H 1.84 1.55 -0.83
H 2.64 0.18 -0.03
H 1.58 0.79 1.85
H -0.37 1.73 1.04
H -2.85 0.46 -1.06
H -1.74 -0.65 -1.98
H -1.45 2.43 -1.70
H -0.31 1.34 -2.63

Product (Å), at -4.3 kcal/mol:
C -1.09 -2.12 0.53
C 0.20 -1.36 0.59
O 1.04 -1.65 1.43
F 3.02 -0.40 2.44
C 0.40 -0.24 -0.41
C 1.69 0.56 -0.20
O 1.59 1.42 0.92
C -0.81 0.68 -0.40
O -1.17 1.10 0.88
C -1.95 0.47 -1.33
C -1.01 1.64 -1.53
H -1.35 -2.35 -0.50
H -1.01 -3.02 1.13
H -1.87 -1.47 0.93
H 2.34 -0.94 2.08
H 0.46 -0.72 -1.39
H 1.85 1.18 -1.08
H 2.54 -0.11 -0.10
H 2.14 1.06 1.62
H -0.38 1.53 1.24
H -2.93 0.70 -0.93
H -1.91 -0.35 -2.03
H -1.36 2.62 -1.27
H -0.33 1.59 -2.37

Bond lengths, start to saddle to product (Å; atoms in order): C2–F4 1.41, 2.08, 3.50; O3–H15 0.96, 1.06, 1.61; F4–H15 2.46, 1.41, 0.95